Computed barriers and reaction energies (gas phase, no zero-point energy; products apart; closed-shell steps only)

N#C/C(CF)=C1/CN[S:1][CH:2]1O>>N#C/C(CF)=C(/CN[S-:1])[CH:2]=[OH+]
broken S1–C2
activation energy 36.9 ± 2.2 kcal/mol, ΔE +30.2 ± 2.1 kcal/mol

N#C/C(CF)=C1/CN[S:1][CH:2]1[OH:3]>>N#C/C(CF)=C(/CN[SH:1])[CH:2]=[O:3]
broken S1–C2, O3–H4; formed S1–H4
activation energy 48.2 ± 0.8 kcal/mol, ΔE +10.9 ± 0.8 kcal/mol

FC/C(C#[N:1])=[C:2]1\CNSC1[OH:3]>>FCC(=C=[NH:1])[C@@:2]12CNS[C@@H]1[O:3]2
broken O3–H4; formed N1–H4, C2–O3
activation energy 66.4 ± 0.8 kcal/mol, ΔE +31.4 ± 0.8 kcal/mol

O[CH:2]1SNC/C1=C(/C#[N:1])CF>>O[C:2]1=C(C(=C=[NH:1])CF)CNS1
broken C2–H3; formed N1–H3
activation energy 68.5 ± 0.8 kcal/mol, ΔE +18.0 ± 0.8 kcal/mol

N#C/C(CF)=[C:1]1/CNS[CH:2]1[OH:3]>>N#C/C(CF)=[CH:1]/CNS[CH:2]=[O:3]
broken C1–C2, O3–H4; formed C1–H4
activation energy 82.5 ± 0.8 kcal/mol, ΔE +2.7 ± 0.8 kcal/mol

N#C/[C:1](CF)=[C:2]1/C[NH:3]SC1O>>N#C[C@H:1](CF)[C@@:2]12C[N:3]1S[C@@H]2O
broken N3–H4; formed C1–H4, C2–N3
activation energy 83.6 ± 0.8 kcal/mol, ΔE +24.9 ± 0.8 kcal/mol

COC(=[CH2:1])[C:2](C)(CF)[S:3][CH3:4]>>CO/C([CH3:1])=[C:2](/C)CF.[S:3]=[CH2:4]
broken C2–S3, C4–H5; formed C1–H5
activation energy 43.2 ± 0.7 kcal/mol, ΔE +28.4 ± 0.7 kcal/mol

C=C(OC)[C:1](C)([CH2:2][F:3])[S:4]C>>C=C(OC)[C:1](C)([CH2:2][S:4]C)[F:3]
broken C1–S4, C2–F3; formed C1–F3, C2–S4
activation energy 57.4 ± 0.7 kcal/mol, ΔE -1.7 ± 0.7 kcal/mol

C=C(OC)[C:1](C)([CH2:2]F)[S:3]C>>C=C(OC)/[C:1](C)=[CH:2]/F.C[SH:3]
broken C1–S3, C2–H4; formed S3–H4
activation energy 61.8 ± 2.1 kcal/mol, ΔE +18.4 ± 0.7 kcal/mol

CSC(C)(CF)C(=[CH2:1])[O:2][CH3:3]>>CSC(C)(CF)C([CH2:1][CH3:3])=[O:2]
broken O2–C3; formed C1–C3
activation energy 76.8 ± 0.7 kcal/mol, ΔE -22.9 ± 0.7 kcal/mol

CSC(C)(CF)[C:2](=[CH2:1])[O:3]C>>CSC(C)(CF)[C:2]#[CH:1].C[OH:3]
broken C1–H4, C2–O3; formed O3–H4
activation energy 81.7 ± 0.7 kcal/mol, ΔE +35.5 ± 0.7 kcal/mol

O=C1N[CH2:3][CH:2]([BH2:1])O1>>O=c1[nH][cH:3][cH:2]o1.[BH3:1]
broken B1–C2, C3–H4; formed B1–H4
activation energy 20.3 ± 0.5 kcal/mol, ΔE +27.2 ± 0.5 kcal/mol

BC1C[NH:1]C(=[O:2])O1>>BC1C[N:1]=C([OH:2])O1
broken N1–H3; formed O2–H3
activation energy 56.4 ± 0.5 kcal/mol, ΔE +14.5 ± 0.5 kcal/mol

BC1C[NH:1][C:2](=O)[O:3]1>>BC(C[N:1]=[C:2]=O)[OH:3]
broken N1–H4, C2–O3; formed O3–H4
activation energy 80.6 ± 0.5 kcal/mol, ΔE +14.9 ± 0.5 kcal/mol

C[C@@:1]1([CH2:2][OH:3])C[C@H](P)[Si@H:4]1N>>C[C:1](C[C@H](P)[Si@@H:4](N)[OH:3])=[CH2:2]
broken C1–Si4, C2–O3; formed O3–Si4
activation energy 21.6 ± 0.6 kcal/mol, ΔE -41.6 ± 0.6 kcal/mol

C[C@@]1(CO)C[C@H:1]([PH2:2])[Si@H:3]1N>>C[C@@]1(CO)C[CH:1]=[PH2:2][Si@H:3]1N
broken C1–Si3; formed P2–Si3
activation energy 35.5 ± 0.6 kcal/mol, ΔE +27.7 ± 0.6 kcal/mol

C[C@@]1(CO)C[C@H:1]([PH2:2])[Si@H:3]1N>>CC(CO)(C[CH:1]=[PH:2])[SiH2:3]N
broken C1–Si3, P2–H4; formed Si3–H4
activation energy 52.6 ± 0.6 kcal/mol, ΔE +8.3 ± 0.6 kcal/mol

C[C@@:1]1(CO)C[C@H](P)[Si@H:2]1[NH2:3]>>C[C@@H:1](CO)C[C@H](P)[SiH:2]=[NH:3]
broken C1–Si2, N3–H4; formed C1–H4
activation energy 73.2 ± 0.6 kcal/mol, ΔE +26.1 ± 0.6 kcal/mol

C[C@@]1(CO)C[C@H:1](P)[Si@H:2]1[NH2:3]>>CC(CO)(C[CH2:1]P)[SiH:2]=[NH:3]
broken C1–Si2, N3–H4; formed C1–H4
activation energy 74.1 ± 0.6 kcal/mol, ΔE +28.8 ± 0.6 kcal/mol

C[C@@:1]12C[C@@H:2]1SN=C2N>>C[C:1]1=C(N)N=S=[CH:2]C1
broken C1–C2
activation energy 20.8 ± 0.6 kcal/mol, ΔE +19.2 ± 0.6 kcal/mol

C[C@@]12C[C@@H]1S[N:1]=C2[NH2:2]>>C[C@@]12C[C@@H]1S[NH:1]C2=[NH:2]
broken N2–H3; formed N1–H3
activation energy 56.6 ± 0.6 kcal/mol, ΔE +11.1 ± 0.6 kcal/mol

C[C@]12C(N)=N[S:2][C@H]1[CH2:1]2>>CC12C(N)=N[SH+:2]C1[CH-:1]2
broken C1–H3; formed S2–H3
activation energy 79.1 ± 0.6 kcal/mol, ΔE +77.8 ± 0.6 kcal/mol

C[C@H](CO)O[C@H:1]1[O:2]CC[C@@H:3]1C>>CC(CO)O/[CH:1]=[C:3](\C)CC[OH:2]
broken C1–O2, C3–H4; formed O2–H4
activation energy 80.3 ± 0.4 kcal/mol, ΔE +17.0 ± 0.5 kcal/mol

C[C:3](C)(C(CF)=[O:4])[O:2][CH3:1]>>C[C:3](C)=C(CF)[OH:4].[CH2:1]=[O:2]
broken C1–H5, O2–C3; formed O4–H5
activation energy 54.8 ± 0.6 kcal/mol, ΔE +16.8 ± 0.6 kcal/mol

C[O:1][C:2](C)(C(=O)CF)[CH3:3]>>C[C:2](C(=O)CF)=[CH2:3].C[OH:1]
broken O1–C2, C3–H4; formed O1–H4
activation energy 66.0 ± 0.6 kcal/mol, ΔE +14.6 ± 0.6 kcal/mol

COC(C)(C)C(=[O:1])[CH2:2]F>>COC(C)(C)/C([OH:1])=[CH:2]\F
broken C2–H3; formed O1–H3
activation energy 67.6 ± 0.6 kcal/mol, ΔE +8.3 ± 0.6 kcal/mol

CO[C:1](C)([CH3:2])[C:3](=O)CF>>CO[C:1](C)=[CH2:2].O=[CH:3]CF
broken C1–C3, C2–H4; formed C3–H4
activation energy 84.0 ± 0.7 kcal/mol, ΔE +22.3 ± 0.6 kcal/mol

CCC/[CH:4]=[C:3](\N)C[N:2]=[CH2:1]>>CCC[C@@H:4]1[CH2:1][N:2]2C[C@@:3]21N
formed C1–C4, N2–C3
activation energy 47.8 ± 0.7 kcal/mol, ΔE +16.6 ± 0.6 kcal/mol